Loss of methanethiol, calculated (gas phase, no zero-point energy; products apart; closed-shell steps only; ±3 kJ/mol)

reaction energy in kJ/mol
CS[C@H]1CC=C[C@H](C)C1 | CC1C=CC=CC1.CS | +89
CC[C@H](C)[C@](C)([SiH2]C)SC | C=C([SiH2]C)C(C)CC.CS | +85
CN/N=C(/Br)CCS | C=C(Br)/N=N/C.CS | +120
C=C(C)[C@](C)(Cl)[C@@H](O)SC | C=C(C)C(C)(Cl)C=O.CS | +60
CSC(C)(C)CC(C)Cl | C=C(C)CC(C)Cl.CS | +90
CS[C@](S)(C=O)[C@@H](C)N | CC(N)C(=S)C=O.CS | +83